Computed reactions, easiest found (electronic energies, gas phase; relative to separate molecules; products apart, ions in contact; closed-shell steps only)

Start: C=C1N=C[C@H](C)[C@@H](CC=O)N1

| product | barrier (kcal/mol) | reaction energy (kcal/mol) |
|---|---|---|
| C[C@@H]1[C@H]2C[C@@H]3CC(=N[C@H]1O3)N2 | 40.1 ± 0.8 | 30.1 ± 0.8 |
| C[C@H]1C=NC2=N[C@@H]1C[C@H](O)C2 | 47.2 ± 0.8 | 33.8 ± 0.8 |
| C=C1N[C@@H]2C[C@@H](O)N1C=C2C | 54.3 ± 0.8 | 12.1 ± 0.8 |
| CC1=N[C@H]2O[C]C[C@@H](N1)[C@H]2C | 58.3 ± 2.2 | 33.5 ± 0.8 |
| C=C1[N-]C=C(C)C(CC=O)[NH2+]1 | 63.6 ± 0.8 | 36.2 ± 0.8 |
| C[C@H]1C=N[C@H]2COC=C[C@H]1N2 | 74.9 ± 0.8 | 43.4 ± 0.8 |
| C[C@H]1C=NC2=N[C@@H]1CCOC2 | 80.7 ± 0.8 | 26.9 ± 0.8 |

* * *

Start: O=CC=C=CCl.OCCC(=S)Cl

| product | barrier (kcal/mol) | reaction energy (kcal/mol) |
|---|---|---|
| O=C[C@H]1S[C@@](Cl)(CCO)/C1=C/Cl | 31.2 ± 0.8 | -35.3 ± 0.8 |

* * *

Start: CC[C@H](C)[C@](C)(N)OP

| product | barrier (kcal/mol) | reaction energy (kcal/mol) |
|---|---|---|
| CCC(C)C(C)=N.O=[PH3] | 35.0 ± 0.6 | 11.4 ± 0.6 |
| CCC(C)C(C)=N.OP | 35.5 ± 0.6 | 12.2 ± 0.6 |
| C=C(N)C(C)CC.OP | 39.7 ± 0.6 | 16.0 ± 0.6 |
| C=C(OP)C(C)CC.N | 79.6 ± 0.7 | 17.8 ± 0.6 |
| CC/C(C)=C(\C)OP.N | 79.9 ± 0.6 | 17.9 ± 0.6 |
| CC(=N)OP.CCCC | 96.2 ± 0.6 | 9.8 ± 0.6 |
| C.CCC(C)C(=N)OP | 96.5 ± 0.7 | 6.3 ± 0.6 |

* * *

Start: C=C(F)N(C)O

| product | barrier (kcal/mol) | reaction energy (kcal/mol) |
|---|---|---|
| C=NC(=C)F.O | 65.7 ± 0.4 | -24.4 ± 0.4 |
| [CH2-]/[N+](O)=C(/C)F | 76.4 ± 0.5 | 35.6 ± 0.4 |
| C=C(O)N(C)F | 83.9 ± 0.5 | 6.9 ± 0.4 |

* * *

Start: C=C[Si@H](CN)C[C@H](C)F

| product | barrier (kcal/mol) | reaction energy (kcal/mol) |
|---|---|---|
| C[C@H](F)C[Si@@H]1CCNC1 | 55.7 ± 0.6 | -10.5 ± 0.6 |
| C/C=[SiH]\CC(C)F.C=N | 59.4 ± 0.6 | 46.4 ± 0.6 |
| C=CC[SiH](C=C)CN.F | 62.5 ± 0.7 | 17.4 ± 0.6 |
| CC(F)C[Si]1(CN)CC1 | 71.0 ± 2.1 | 8.3 ± 0.6 |
| C=CC[Si@H](N)C[C@H](C)F | 75.3 ± 0.7 | -27.6 ± 0.6 |
| C[C@H](F)C[Si@H]1CN[C@H]1C | 76.7 ± 0.6 | 8.8 ± 0.6 |
| NC[Si@H]1CCC[C@H](F)C1 | 98.2 ± 0.7 | -18.1 ± 0.6 |

* * *

Start: C=CC(O)(ON=C)C1CCC1

| product | barrier (kcal/mol) | reaction energy (kcal/mol) |
|---|---|---|
| C=CC(=O)C1CCC1.C=[NH+][O-] | 21.3 ± 0.8 | 20.4 ± 0.8 |
| O=NCC/C=C(\O)C1CCC1 | 44.6 ± 0.8 | 7.6 ± 0.8 |
| C#N.C=CC(O)(O)C1CCC1 | 56.0 ± 0.8 | -26.2 ± 0.8 |
| C=CC(O)=C1CCC1.CN=O | 59.9 ± 0.8 | 31.3 ± 0.8 |
| C=C=C(O)C1CCC1.CN=O | 71.9 ± 0.8 | 47.9 ± 0.8 |
| C=C.C=NOC(=O)C1CCC1 | 82.4 ± 0.8 | 6.5 ± 0.8 |
| C1CCC1.C=CC(=O)ON=C | 85.2 ± 0.8 | 6.8 ± 0.8 |

* * *

Start: C=C1COCC[SiH]1CC

| product | barrier (kcal/mol) | reaction energy (kcal/mol) |
|---|---|---|
| C=C(C)[SiH](CC)CC=O | 52.5 ± 0.6 | -6.1 ± 0.6 |
| C=C[SiH](CC)C(=C)CO | 70.7 ± 0.6 | 11.1 ± 0.6 |
| CC[Si@H]1[C@H]2COC[C@]21C | 85.1 ± 2.1 | 15.1 ± 0.6 |

* * *

Start: CC(C)/C=C/C(=N)O

| product | barrier (kcal/mol) | reaction energy (kcal/mol) |
|---|---|---|
| CC(C)/C=C/C(N)=O | 34.2 ± 0.6 | -10.5 ± 0.6 |
| CC(C)C=C=C(N)O | 75.3 ± 0.6 | 30.7 ± 0.6 |
| C=CC(C)C.N=C=O | 79.2 ± 0.6 | 8.4 ± 0.6 |
| C[C@H]1C[C@H]1/C=C(/N)O | 101.3 ± 0.6 | 20.2 ± 0.6 |
| C=CC(C)C.N#CO | 105.7 ± 0.6 | 33.1 ± 0.6 |
| CC(C)/C=C/C=N\O | 129.0 ± 0.6 | 39.5 ± 0.6 |

* * *

Start: CNC1(CN)CC1(C)C

| product | barrier (kcal/mol) | reaction energy (kcal/mol) |
|---|---|---|
| C/N=C(\CN)C(C)(C)C | 58.9 ± 0.6 | -10.4 ± 0.6 |
| C/N=C(\CN)CC(C)C | 89.0 ± 0.6 | -10.2 ± 0.6 |

* * *

Start: CS[C@](C)([SiH3])[C@H](C)S

| product | barrier (kcal/mol) | reaction energy (kcal/mol) |
|---|---|---|
| CS[C@H](C)[C@](C)([SiH3])S | 58.4 ± 0.6 | 0.6 ± 0.6 |
| C=CC(C)([SiH3])SC.S | 64.4 ± 0.6 | 20.1 ± 0.6 |
| C/C([SiH3])=C(\C)S.CS | 68.1 ± 0.6 | 19.5 ± 0.6 |
| C.C/C(S)=C(\C)S[SiH3] | 75.3 ± 0.6 | -2.1 ± 0.6 |

* * *

Start: CON(C)C=O.NCCC=C=O

| product | barrier (kcal/mol) | reaction energy (kcal/mol) |
|---|---|---|
| CON(C)C(O)NCCC=C=O | 42.8 ± 0.8 | -4.2 ± 0.8 |
| CON(C)C(O)C(=O)/C=C\CN | 49.1 ± 0.8 | -9.0 ± 0.8 |
| CN(C=O)OCC(C=O)CCN | 63.0 ± 0.9 | -22.9 ± 0.8 |

* * *

Start: CC#C/C(C)=C(/O)C(N)Cl

| product | barrier (kcal/mol) | reaction energy (kcal/mol) |
|---|---|---|
| CC#C/C(C)=C(/O)C=[NH2+].[Cl-] | 12.3 ± 0.7 | 0.1 ± 0.7 |
| CC#CC(C)=C=O.NCCl | 106.1 ± 0.7 | 22.6 ± 0.7 |